[R]C#C with isoprene ([4+2] cycloaddition): calculated barriers for 6 substituents R (electronic energies, gas phase; relative to separate molecules; lowest routes found; machine-learned potential)

R = 4-cyanophenyl: C#Cc1ccc(C#N)cc1.C=CC(=C)C → CC1=CCC=C(c2ccc(C#N)cc2)C1

| R | barrier (kJ/mol) | reaction energy (kJ/mol) |
|---|---|---|
| carbamoyl | 88 ± 3 | -272 ± 3 |
| mercapto | 96 ± 2 | -262 ± 2 |
| 4-cyanophenyl | 100 ± 4 | -251 ± 4 |
| methoxy | 101 ± 2 | -300 ± 2 |
| propargyl | 105 ± 2 | -261 ± 2 |
| amino | 106 ± 2 | -271 ± 2 |